Addition: 6 computed examples (gas phase, electronic energies; relative to separate molecules; closed-shell steps only; from a machine-learned potential, ±0.8 kcal/mol)

reaction energy in kcal/mol
COC1CCP1.O=C=C1CC1F>>CO[C@H]1CCP1C(=O)[C@@H]1C[C@H]1F  -41.7
C=N/C(Cl)=C\F.NOC1CNO1>>NOC1(C/N=C(/Cl)CF)CNO1  -32.6
C=C(N)C=S.CP1CCOC1>>N/C(=C/S)CCP1CCOC1  -16.0
COC(Cl)ON.CON=C=N>>CONC(=N)C(Cl)(OC)ON  -28.5
C=CC1=CNC1.S=CN1CS1>>[S-]C(C/C=C1/C=[NH+]C1)N1CS1  12.5
CC1(N)C=C1N.FC1CSS1>>C[C@]1(N)C[C@@]1(N)[C@]1(F)CSS1  -48.4